Computed reactions and their energies (gas phase, no zero-point energy; relative to separate molecules; from a machine-learned potential, ±0.8 kcal/mol)

S=C1CCOO1.S=C1ON2CC12
1. S[C@@]1(SC2=CCOO2)ON2C[C@H]21; ΔE = 7.2 kcal/mol
CNSC(C)(C=S)CN
1. C/C(=C\S[NH+](C)[S-])CN; ΔE = 26.2 kcal/mol